Computed reactions and their energies (gas phase, electronic energies; reactants and products apart; closed-shell steps only; machine-learned potential, ±2 kJ/mol)

reaction, reaction energy (kJ/mol)
C/C(C=S)=C/C(O)P>>C/C(C=S)=C/C=P.O,13
CCN(C)C(=N)N>>CC[NH+](C)C(=N)[NH-],108
CCN(C)C(=N)N>>C=C.CN=C(N)N,85
CCN(C)C(=N)N>>CCNC.N#CN,94
CCN(C)C(=N)N>>CCN(C)C#N.N,72
CCN(C)C(=N)N>>CC/N=C(\N)NC,-1
CCN(C)C(=N)N>>C=C.CNC(=N)N,84
CN1COC1N.S=c1cnoo1>>CN1COC1NC(=S)/C=N\OO,18
C=C1CCC(NN)=NO1>>C=C1CC/C(=N\N)NO1,11
C=C1CCC(NN)=NO1>>C[C@]12C[C@H]1C(NN)=NO2,17
C=C1CCC(NN)=NO1>>C=C(N=O)NN.C=C=C,263
CCC(N)=C(O)O>>CCC(N)=C=O.O,88
CCC(N)=C(O)O>>CCC(N)C(=O)O,-87
CCC(N)=C(O)O>>C.C=C(N)C(=O)O,-29
CCC(N)=C(O)O>>CC=C=C(O)O.N,156
C=C=CC1C=N1>>C=C/C=C\C#N,-247
C=C=CC1C=N1>>C=C1C=CC=N1,-248
C=C=CC1C=N1>>C=C=CCC#N,-174
C=C=CC1C=N1>>[C-]#[N+]CC=C=C,-78
C=C=CC1C=N1>>C=C=CC=C=N,-79
C=C=CC1C=N1>>C#CCN1C=C1,178